Computed reactions, easiest found (electronic energies, gas phase; reactants and products apart; closed-shell steps only; machine-learned potential)

**FC1=NNN1.NC(C=O)CO**
  NC(C=O)COC1(F)NNN1   ΔE = -16 ± 1 kcal/mol   Ea = 41 ± 1 kcal/mol

---

**C#CCC(CN=S)C(=S)S**
  C#CC/C=C(/S)SSN=C   ΔE = -11 ± 2 kcal/mol   Ea = 10 ± 2 kcal/mol
  C#CC[C@H]1C=NSS[C@H]1S   ΔE = -33 ± 2 kcal/mol   Ea = 52 ± 2 kcal/mol
  C#CCC(/C=N/S)C(=S)S   ΔE = -17 ± 2 kcal/mol   Ea = 53 ± 2 kcal/mol

---

**CNC(=O)N=S.O=C(Cl)C1=NOO1**
  CNC1=NSOC(Cl)(C2=NOO2)O1   ΔE = -11 ± 2 kcal/mol   Ea = 9 ± 2 kcal/mol

---

**CC(O)CP(=O)(O)O**
  CC1CP(O)(O)(O)O1   ΔE = 16 ± 1 kcal/mol   Ea = 31 ± 1 kcal/mol
  CC(O)CP(=O)([O-])[OH2+]   ΔE = 29 ± 1 kcal/mol   Ea = 52 ± 1 kcal/mol
  C=P(O)(O)O.CC=O   ΔE = 58 ± 1 kcal/mol   Ea = 52 ± 1 kcal/mol
  CC(O)C=P(O)(O)O   ΔE = 40 ± 1 kcal/mol   Ea = 65 ± 1 kcal/mol
  C/C=C/P(=O)(O)O.O   ΔE = 17 ± 1 kcal/mol   Ea = 69 ± 1 kcal/mol
  C=CC.O=P(O)(O)O   ΔE = 3 ± 1 kcal/mol   Ea = 70 ± 1 kcal/mol
  C=CCP(=O)(O)O.O   ΔE = 18 ± 1 kcal/mol   Ea = 70 ± 1 kcal/mol

---

**CC#CC(N)(O)O**
  CC#CC(N)=O.O   ΔE = -6 ± 1 kcal/mol   Ea = 36 ± 1 kcal/mol
  CC#CC(=O)O.N   ΔE = -4 ± 1 kcal/mol   Ea = 37 ± 1 kcal/mol
  C#CC.NC(=O)O   ΔE = -11 ± 1 kcal/mol   Ea = 49 ± 1 kcal/mol
  CC#CC(=N)O.O   ΔE = 5 ± 1 kcal/mol   Ea = 55 ± 1 kcal/mol
  CC1=[C-]C(O)(O)[NH2+]1   ΔE = 50 ± 1 kcal/mol   Ea = 55 ± 1 kcal/mol
  C=C=C=C(N)O.O   ΔE = 24 ± 1 kcal/mol   Ea = 71 ± 1 kcal/mol

---

**CC1=C[C@](C)(P)[C@H](C)CCC1**
  C=CC(C)(P)/C=C(/C)CCC   ΔE = 18 ± 1 kcal/mol   Ea = 118 ± 1 kcal/mol

---

**CN1C(=N)NC1F**
  C/[N+](=C\F)C(=N)[NH-]   ΔE = 27 ± 1 kcal/mol   Ea = 47 ± 1 kcal/mol
  C/N=C([NH-])/[NH+]=C/F   ΔE = 32 ± 1 kcal/mol   Ea = 50 ± 1 kcal/mol
  CN=C=N.N=CF   ΔE = 15 ± 1 kcal/mol   Ea = 56 ± 1 kcal/mol
  C/N=C/NC(=N)F   ΔE = -11 ± 1 kcal/mol   Ea = 57 ± 1 kcal/mol
  C[NH+]1C(=N)[N-]C1F   ΔE = 26 ± 1 kcal/mol   Ea = 76 ± 1 kcal/mol
  CN(C#N)C(N)F   ΔE = -5 ± 1 kcal/mol   Ea = 79 ± 1 kcal/mol

---

**C#C[Si@H](C)C1=N[C@H]2C[C@@H](O1)O2**
  C#C[SiH](C)C(=O)/N=C\CC=O   ΔE = -11 ± 1 kcal/mol   Ea = 23 ± 1 kcal/mol
  C#C[SiH](C)C(=O)/N=C\OC=C   ΔE = 0 ± 1 kcal/mol   Ea = 51 ± 1 kcal/mol

---

**CC(C)N1C=CCC1**
  C1=NCCC1.C=CC   ΔE = 16 ± 1 kcal/mol   Ea = 59 ± 1 kcal/mol
  CC(C)[N+]1=CCC[CH-]1   ΔE = 29 ± 1 kcal/mol   Ea = 59 ± 1 kcal/mol
  CC(C)N1[C]CCC1   ΔE = 24 ± 1 kcal/mol   Ea = 62 ± 1 kcal/mol

---

**C=CC([O-])(C=C)c1ccc(N)cc1**
  C=[C-]C(O)(C=C)c1ccc(N)cc1   ΔE = 24 ± 1 kcal/mol   Ea = 38 ± 1 kcal/mol
  C=CC([O-])(C=C)C1=CCC(=N)C=C1   ΔE = 21 ± 1 kcal/mol   Ea = 81 ± 2 kcal/mol

---

**O=NOCC(O)CS**
  O=NSCC(O)CO   ΔE = -11 ± 1 kcal/mol   Ea = 31 ± 1 kcal/mol
  O=NOC(CO)CS   ΔE = 1 ± 1 kcal/mol   Ea = 39 ± 1 kcal/mol
  N=O.O=CC(O)CS   ΔE = 11 ± 2 kcal/mol   Ea = 40 ± 1 kcal/mol
  C=C(O)CS.O=NO   ΔE = 11 ± 1 kcal/mol   Ea = 60 ± 1 kcal/mol
  ON1OCC(CS)O1   ΔE = 32 ± 1 kcal/mol   Ea = 65 ± 1 kcal/mol
  O=N[C@H](S)[C@H](O)CO   ΔE = -2 ± 1 kcal/mol   Ea = 67 ± 1 kcal/mol
  O=NOCC(=O)CS.[H][H]   ΔE = 25 ± 1 kcal/mol   Ea = 68 ± 1 kcal/mol
  O.O=NOC/C=C/S   ΔE = 14 ± 1 kcal/mol   Ea = 70 ± 1 kcal/mol
  C=S.O=NOCCO   ΔE = 30 ± 1 kcal/mol   Ea = 112 ± 1 kcal/mol

---

**OC1=C2NNCC12**
  O[C@]12[C]NN[C@H]1C2   ΔE = -19 ± 1 kcal/mol   Ea = 84 ± 1 kcal/mol